Calculated barriers (electronic energies, gas phase; relative to separate molecules; from a machine-learned potential)

C=CC(=C)C.CP(C)/C=C/C#N

| product | barrier (kcal/mol) | kind |
|---|---|---|
| CC1=CC[C@@H](P(C)C)[C@H](C#N)C1 | 20.1 ± 0.9 | [4+2] cycloaddition |
| CC1=CC[C@@H](C#N)[C@H](P(C)C)C1 | 20.2 ± 0.8 | [4+2] cycloaddition |
| C=C(C)[C@@H]1CN=C=C[C@@H]1P(C)C | 45.5 ± 0.8 | [4+2] cycloaddition |
| CC(C)=CCCP(C)/C=C/C#N | 57.6 ± 2.2 | addition |
| C=C(C)C(C)CP(C)/C=C/C#N | 91.6 ± 0.9 | addition |

* * *

C=CC(=C)C.N#C/C=C/[SiH3]

| product | barrier (kcal/mol) | kind |
|---|---|---|
| CC1=CC[C@@H](C#N)[C@H]([SiH3])C1 | 18.9 ± 0.7 | [4+2] cycloaddition |
| C=C(C)[C@@H]1CN=C=C[C@@H]1[SiH3] | 43.8 ± 0.7 | [4+2] cycloaddition |

* * *

C=CC(=C)C.N#C/C=C/C=O

| product | barrier (kcal/mol) | kind |
|---|---|---|
| CC1=CC[C@@H](C#N)[C@H](C=O)C1 | 14.3 ± 0.8 | [4+2] cycloaddition |
| C=C(C)[C@@H]1CN=C=C[C@H]1C=O | 44.3 ± 0.8 | [4+2] cycloaddition |
| C=C(C)C(=C)C(C#N)/C=C\O | 44.3 ± 0.8 | addition |
| C=C[C@@]1(C)CN=C=C[C@@H]1C=O | 45.7 ± 0.8 | [4+2] cycloaddition |

* * *

C=CC(=C)C.N#C/C=C/Br

| product | barrier (kcal/mol) | kind |
|---|---|---|
| CC1=CC[C@@H](C#N)[C@H](Br)C1 | 19.4 ± 0.7 | [4+2] cycloaddition |
| CC1=CC[C@@H](Br)[C@H](C#N)C1 | 20.1 ± 0.7 | [4+2] cycloaddition |
| CC1=CCC(/C=C/Br)=NC1 | 31.0 ± 0.7 | [4+2] cycloaddition |
| C=CC(=C)CC(=N)/C=C/Br | 35.9 ± 0.7 | addition |
| C=C(C)[C@@H]1CN=C=C[C@@H]1Br | 40.9 ± 0.7 | [4+2] cycloaddition |
| C=C[C@@]1(C)CN=C=C[C@@H]1Br | 45.3 ± 0.7 | [4+2] cycloaddition |

* * *

C=CC(=C)C.CS(=O)/C=C\C#N

| product | barrier (kcal/mol) | kind |
|---|---|---|
| CC1=CCC(C#N)C(S(C)=O)C1 | 17.8 ± 0.8 | [4+2] cycloaddition |

* * *

C=CC(=C)C.CO/C=C\C#N

| product | barrier (kcal/mol) | kind |
|---|---|---|
| CO[C@@H]1CC=C(C)C[C@@H]1C#N | 25.6 ± 0.8 | [4+2] cycloaddition |
| CO[C@@H]1CC(C)=CC[C@@H]1C#N | 26.6 ± 0.8 | [4+2] cycloaddition |